Computed barriers and reaction energies (gas phase, electronic energies; relative to separate molecules; from a machine-learned potential, ±0.7 kcal/mol)

C[NH:1]C1CS1.OC/[CH:2]=[N:3]\O>>C[N:1]([C@H]1CS1)[C@@H:2](CO)[NH:3]O
broken N1-H4; formed N1-C2, H4-N3
ΔE = -8.2 kcal/mol, barrier 46.8 kcal/mol